Calculated start, saddle point and product (gas phase, electronic energies; from a machine-learned potential, ±1.3 kcal/mol)

CC(C)/C=C(/F)C#N → C/C=C/C(F)=C=NC ([1,5] shift of a group)

16
reactant, positions in Å
C 1.43 1.05 -0.19
C 0.32 0.12 0.29
C 0.92 -1.11 0.99
C -0.51 -0.32 -0.87
C -1.83 -0.16 -0.96
F -2.53 -0.58 -2.02
C -2.65 0.47 0.04
N -3.30 0.97 0.86
H 1.01 1.93 -0.69
H 2.04 1.39 0.65
H 2.08 0.54 -0.90
H -0.31 0.65 1.00
H 1.54 -1.68 0.30
H 0.14 -1.76 1.37
H 1.54 -0.79 1.83
H -0.03 -0.82 -1.69

16
transition state, 78.0 kcal/mol above the reactant
C 2.30 0.99 -0.96
C 0.87 0.67 -0.69
C -1.25 -1.05 2.68
C 0.09 -0.06 -1.51
C -1.25 -0.39 -1.22
F -1.92 -1.17 -2.09
C -1.92 -0.01 -0.07
N -2.35 0.36 0.96
H 2.46 2.07 -1.03
H 2.94 0.63 -0.15
H 2.64 0.53 -1.89
H 0.44 1.05 0.24
H -0.35 -1.22 2.11
H -2.04 -1.79 2.66
H -1.27 -0.27 3.42
H 0.48 -0.45 -2.44

16
product, 35.4 kcal/mol relative to the reactant
C 2.41 1.45 -1.06
C 1.03 0.98 -0.72
C -1.94 -1.27 2.35
C 0.41 -0.03 -1.35
C -0.90 -0.54 -1.00
F -1.58 -1.15 -2.01
C -1.48 -0.47 0.19
N -2.02 -0.28 1.27
H 2.41 2.52 -1.27
H 3.10 1.28 -0.24
H 2.79 0.93 -1.94
H 0.52 1.48 0.10
H -1.37 -2.15 2.06
H -2.95 -1.55 2.63
H -1.47 -0.78 3.20
H 0.89 -0.53 -2.18

Changing bonds at start, saddle and product (Å; atoms numbered as listed): C2–C3 1.53, 4.34, 4.82; C3–N8 4.70, 2.49, 1.46